Loss of hydrogen bromide: 6 computed examples (electronic energies, gas phase; products apart; closed-shell steps only; ±0.6 kcal/mol)

barrier, reaction energy in kcal/mol
CC1C=C(C(Br)=C=O)CC1 | Br.CC1=CC(=C=C=O)CC1 | 62 | 20
C=C(Br)CC(C)=N | Br.C=C=CC(C)=N | 66 | 28
CC(=N)/C(C)=N/C(O)Br | Br.CC(=N)/C(C)=N/C=O | 17 | 8
O/C=C(\CO)C(F)Br | Br.O=C/C(=C\F)CO | 45 | 14
C=C(Br)OCSC | Br.C#COCSC | 60 | 40
ON1/C(=C(/F)Cl)CP1Br | Br.ON1P=C/C1=C(\F)Cl | 51 | 41